[R]CN=C=O with hydrogen chloride (addition): computed barriers for 23 substituents R (gas phase, electronic energies; relative to separate molecules; lowest routes found; machine-learned potential, ±2 kJ/mol)

R = amino: Cl.NCN=C=O → NCNC(=O)Cl

R,barrier relative to R = H / kJ/mol,reaction energy / kJ/mol
mercapto,+6,-68
methyl,0,-63
oxiranyl,+4,-66
acetoxy,+4,-72
2-oxopropyl,+3,-72
fluoro,+13,-68
trifluoromethoxy,+23,-69
fluoromethyl,+8,-65
allyl,+3,-63
dimethylamino,+2,-62
cyanomethyl,+9,-69
silyl,+1,-62
formyl,+16,-64
trifluoromethyl,+14,-65
methylsulfinyl,+2,-66
dimethylphosphino,-2,-67
nitro,+24,-65
amino,-2,-66
benzyl,-10,-62
trimethylsilyl,-14,-66
bromo,+13,-68
cyclobutyl,-5,-66
H,0,-63
(R = H: 87 kJ/mol)